Addition, calculated (gas phase, electronic energies; relative to separate molecules; closed-shell steps only)

barrier, reaction energy in kcal/mol
C=CO.N/C=C\C=O>>NC(CC=O)CC=O  29.6 ± 0.6  -17.1 ± 0.6
C=COC.NCS>>COC(C)SCN  39.7 ± 0.5  -22.2 ± 0.5
C=COC.CC(=O)NCN>>COCCC(N)NC(C)=O  94.5 ± 0.8  -23.7 ± 0.7
C=C/C=C/C=O.CN(C)C>>C=CC(/C=C\O)CN(C)C  49.3 ± 2.1  -15.0 ± 0.7
BO.NC(=O)/C=C/C=O>>N/C(=C/CC=O)OBO  20.5 ± 0.7  -36.9 ± 0.6
CONC(=O)Br.NC(F)Cl>>CON[C@](O)(Br)N[C@H](F)Cl  39.9 ± 0.7  0.5 ± 0.7
C=P.CS/C=C\C=O>>CPC(C=C=O)SC  27.6 ± 0.6  -25.0 ± 0.6
C#N.O=C/C=C\Cc1ccccc1>>C=NC(C=C=O)Cc1ccccc1  47.6 ± 0.9  -2.5 ± 0.9
C=CO.CS(=O)(=O)CN>>CS(=O)(O)(CN)CC=O  49.6 ± 0.8  46.6 ± 0.7
NC(=O)/C=C/C=O.O=CO>>NC(=O)C(CC=O)OC=O  36.1 ± 0.7  -14.0 ± 0.7